Easiest reactions found, calculated (electronic energies, gas phase; products apart; closed-shell steps only)

Reactant: C=C=C/C(C)=N\C(C)OC
Product: C=C=CC(C)/N=C/C.C=O
Reaction energy: 0.74 ± 0.03 eV
Barrier: 2.16 ± 0.03 eV

Reactant: C=C=C/C(C)=N\C(C)OC
Product: C=C=C=C(C)/N=C\C.CO
Reaction energy: 1.26 ± 0.03 eV
Barrier: 2.47 ± 0.03 eV

* * *

Reactant: C/C=C(OC)\C(O)=N/C
Product: C/C=C(/OC)C(=O)NC
Reaction energy: -0.71 ± 0.03 eV
Barrier: 1.47 ± 0.03 eV

* * *

Reactant: CC(C)C(C)/C=C\F
Product: C/C=C/CF.C=CC
Reaction energy: 1.06 ± 0.02 eV
Barrier: 2.67 ± 0.03 eV

Reactant: CC(C)C(C)/C=C\F
Product: C[C@H]1C=CC[C@@H]1C.F
Reaction energy: -0.23 ± 0.02 eV
Barrier: 3.87 ± 0.02 eV

* * *

Reactant: C=CC1CNCOC1
Product: [CH]NCC(C=C)CO
Reaction energy: 1.89 ± 0.03 eV
Barrier: 2.68 ± 0.02 eV

Reactant: C=CC1CNCOC1
Product: C=CC(CO)CN=C
Reaction energy: 0.46 ± 0.02 eV
Barrier: 2.79 ± 0.02 eV

Reactant: C=CC1CNCOC1
Product: C=CC(C)COC=N
Reaction energy: -0.03 ± 0.02 eV
Barrier: 3.96 ± 0.09 eV

Reactant: C=CC1CNCOC1
Product: C=CC(C)CNC=O
Reaction energy: -0.71 ± 0.02 eV
Barrier: 3.97 ± 0.09 eV

Reactant: C=CC1CNCOC1
Product: C=CCCOCN=C
Reaction energy: 0.84 ± 0.02 eV
Barrier: 4.71 ± 0.02 eV